Calculated reactions and barriers (gas phase, no zero-point energy; relative to separate molecules; products apart, ions in contact; closed-shell steps only; machine-learned potential)

C[C@H]1C2(CC2)[CH2:3][C@H:1]1[F:2] → CC1C2(CC2)[CH:3]=[CH:1]1.[FH:2] (loss of hydrogen fluoride): broken C1–F2, C3–H4; formed F2–H4; barrier 64.6 ± 0.6 kcal/mol, ΔE 19.2 ± 0.6 kcal/mol

C[C@@H]1[C@H:1](F)[CH2:2][C:3]12C[CH2:4]2 → C[C@@H]1[C@@H:1](F)[CH2:4]C[C:3]1=[CH2:2] (rearrangement): broken C1–C2, C3–C4; formed C1–C4; barrier 72.5 ± 2.1 kcal/mol, ΔE -27.9 ± 0.6 kcal/mol

F[C@H]1C[C:3]2(CC2)[C@H:2]1[CH3:1] → FC(C[CH:3]1CC1)[CH:2]=[CH2:1] (rearrangement): broken C1–H4, C2–C3; formed C3–H4; barrier 74.7 ± 2.1 kcal/mol, ΔE -1.0 ± 0.6 kcal/mol

C[C@@H:1]1[C@H](F)C[C:2]12C[CH2:3]2 → C[C:1]1=[C:2](C[CH3:3])CC1F (rearrangement): broken C1–H4, C2–C3; formed C3–H4; barrier 80.5 ± 2.1 kcal/mol, ΔE -9.1 ± 0.6 kcal/mol

C[C@@H]1[C@H](F)[CH2:1][C:2]12C[CH2:3]2 → C[C@@H]1[C@H](F)[CH:1]=[C:2]1C[CH3:3] (rearrangement): broken C1–H4, C2–C3; formed C3–H4; barrier 92.1 ± 0.6 kcal/mol, ΔE -6.2 ± 0.6 kcal/mol

C[C@H]1[C@@H](F)[CH2:1][C:2]12C[CH2:3]2 → C[C@@H]([C@@H](F)[CH3:1])[C:2]1=[CH:3]C1 (rearrangement): broken C1–C2, C3–H4; formed C1–H4; barrier 110.4 ± 0.6 kcal/mol, ΔE 18.1 ± 0.6 kcal/mol

CC(C(P)=[C:2]=S)=[CH2:1] → CC1=C(P)[C:2](=S)[CH2:1]1 (ring closure (ring of 4)): formed C1–C2; barrier 30.7 ± 0.5 kcal/mol, ΔE 0.3 ± 0.5 kcal/mol

C=C(C)C([PH2:1])=[C:2]=S → C=C(C)C(=[PH:1])[CH:2]=S ([1,3] hydrogen shift): broken P1–H3; formed C2–H3; barrier 40.5 ± 0.5 kcal/mol, ΔE 1.2 ± 0.5 kcal/mol

CC(C([PH2:2])=[C:3]=S)=[CH2:1] → CC(=C1[PH:2][C:3]1=S)[CH3:1] (rearrangement): broken P2–H4; formed C1–H4, P2–C3; barrier 46.9 ± 0.5 kcal/mol, ΔE 7.5 ± 0.5 kcal/mol

C=C(C)C([PH2:1])=[C:2]=[S:3] → C=C(C)C1=[PH:1]=[C:2]1[SH:3] (rearrangement): broken P1–H4; formed P1–C2, S3–H4; barrier 58.4 ± 0.6 kcal/mol, ΔE 10.4 ± 0.5 kcal/mol

C1NSSC(=[O:4])[N:3]1[O:2][CH3:1] → C1NSSC([OH:4])=[N:3]1.[CH2:1]=[O:2] (loss of formaldehyde): broken C1–H5, O2–N3; formed O4–H5; barrier 43.9 ± 0.6 kcal/mol, ΔE -16.2 ± 0.6 kcal/mol

CO[N:1]1C(=[O:4])SS[NH:3][CH2:2]1 → CO/[N:1]=C(/SS[N:3]=[CH2:2])[OH:4] (rearrangement): broken N1–C2, N3–H5; formed O4–H5; barrier 50.0 ± 0.7 kcal/mol, ΔE 14.5 ± 0.6 kcal/mol

C[O:1][N:2]1C(=O)SSN[CH2:3]1 → C[OH:1].O=C1SSN[CH:3]=[N:2]1 (loss of methanol): broken O1–N2, C3–H4; formed O1–H4; barrier 62.2 ± 0.7 kcal/mol, ΔE -21.8 ± 0.6 kcal/mol

CC1=C(N)[CH2:1][CH2:2][CH2:3][N:4]1N → C/C(C(N)=[CH2:1])=[N:4]\N.[CH2:2]=[CH2:3] (retro-[4+2] cycloaddition): broken C1–C2, C3–N4; barrier 55.8 ± 0.6 kcal/mol, ΔE 25.1 ± 0.6 kcal/mol

NC1=C([CH3:1])[N:2](N)CCC1 → N[C-]1CCC[NH+:2](N)C1=[CH2:1] ([1,3] hydrogen shift): broken C1–H3; formed N2–H3; barrier 70.5 ± 0.7 kcal/mol, ΔE 59.2 ± 0.7 kcal/mol

C[C:1]1=C([NH2:2])CCCN1N → C[CH:1]1C(=[NH:2])CCCN1N ([1,3] hydrogen shift): broken N2–H3; formed C1–H3; barrier 70.9 ± 0.6 kcal/mol, ΔE 0.6 ± 0.6 kcal/mol

CC1=C([NH2:1])[CH2:2]CCN1N → CC1=C([NH3+:1])[CH-:2]CCN1N ([1,3] hydrogen shift): broken C2–H3; formed N1–H3; barrier 78.1 ± 0.6 kcal/mol, ΔE 69.4 ± 0.7 kcal/mol

ClCCC(=[O:1])[O:2][CH2:3][OH:4] → ClCCC([OH:1])=[O:2].[CH2:3]=[O:4] (loss of formaldehyde): broken O2–C3, O4–H5; formed O1–H5; barrier 24.2 ± 0.6 kcal/mol, ΔE 16.7 ± 0.6 kcal/mol

O=C(OCO)[CH2:1][CH2:2][Cl:3] → O=C(OCO)[CH:1]=[CH2:2].[ClH:3] (loss of hydrogen chloride): broken C1–H4, C2–Cl3; formed Cl3–H4; barrier 60.7 ± 0.6 kcal/mol, ΔE 17.9 ± 0.6 kcal/mol

OCOC(=[O:1])[CH2:2]CCl → OCO/C([OH:1])=[CH:2]/CCl ([1,3] hydrogen shift): broken C2–H3; formed O1–H3; barrier 74.8 ± 0.6 kcal/mol, ΔE 25.7 ± 0.6 kcal/mol

OCOC(=[O:1])[CH2:2]CCl → OCO/C([OH:1])=[CH:2]\CCl ([1,3] hydrogen shift): broken C2–H3; formed O1–H3; barrier 76.8 ± 0.6 kcal/mol, ΔE 30.1 ± 0.6 kcal/mol

CCCC(C)(C)C[S:1][CH2:2][CH3:3] → CCCC(C)(C)C[SH:1].[CH2:2]=[CH2:3] (loss of ethylene): broken S1–C2, C3–H4; formed S1–H4; barrier 76.5 ± 0.7 kcal/mol, ΔE 25.4 ± 0.7 kcal/mol

NN[C@H:1](CCl)[C@H:2](N)[Br:3] → NN/[C:1](CCl)=[CH:2]\N.[BrH:3] (loss of hydrogen bromide): broken C1–H4, C2–Br3; formed Br3–H4; barrier 25.2 ± 0.6 kcal/mol, ΔE 18.7 ± 0.6 kcal/mol

N[C@@H:3]([C@@H:2](CCl)N[NH2:1])[Br:4] → N/[CH:3]=[C:2](/CCl)N[NH3+:1].[Br-:4] (loss of bromide): broken C2–H5, C3–Br4; formed N1–H5; barrier 61.5 ± 0.6 kcal/mol, ΔE 5.5 ± 0.6 kcal/mol

NN[C@@H:1]([C@H](N)Br)[CH2:2][Cl:3] → NN[C:1](C(N)Br)=[CH2:2].[ClH:3] (loss of hydrogen chloride): broken C1–H4, C2–Cl3; formed Cl3–H4; barrier 64.8 ± 0.6 kcal/mol, ΔE 16.9 ± 0.6 kcal/mol

OC[CH:3](C(O)=[CH2:4])[S:2]C#[CH:1] → OC/[CH:3]=C(\O)[CH2:4][CH:1]=C=[S:2] ([3,3] sigmatropic shift): broken S2–C3; formed C1–C4; barrier 21.2 ± 0.6 kcal/mol, ΔE -17.2 ± 0.6 kcal/mol

C=C(O)[CH:3]([S:2]C#[CH:1])[CH2:4]O → C(=[CH2:1])=[S:2].C=C(O)/[CH:3]=[CH:4]/O (fragmentation): broken S2–C3, C4–H5; formed C1–H5; barrier 40.7 ± 0.6 kcal/mol, ΔE 2.0 ± 0.6 kcal/mol

C#CS[CH:1](C(O)=[CH2:4])[CH2:2][OH:3] → C#CS/[CH:1]=C(/O)[CH3:4].[CH2:2]=[O:3] (loss of formaldehyde): broken C1–C2, O3–H5; formed C4–H5; barrier 43.8 ± 0.6 kcal/mol, ΔE 19.1 ± 0.6 kcal/mol

OCC(S[C:2]#[CH:1])C(=[CH2:3])[OH:4] → OCC1S[C:2](=[CH2:1])[CH2:3]C1=[O:4] (rearrangement): broken O4–H5; formed C1–H5, C2–C3; barrier 55.5 ± 0.6 kcal/mol, ΔE -46.3 ± 0.6 kcal/mol

O=c1[nH][c:1](F)ns1.O[C@@]12C[C@@H]1N[NH:2]2 → O=C1N[C:1](F)([NH+:2]2NC3CC32O)[N-]S1 (addition): formed C1–N2; barrier 20.8 ± 0.9 kcal/mol, ΔE 20.4 ± 0.9 kcal/mol

CC(C)[C:1]#C[CH:2](C)[Cl:3] → CC(C)[C:1](=C=[CH:2]C)[Cl:3] ([1,3] shift of a group): broken C2–Cl3; formed C1–Cl3; barrier 50.3 ± 0.6 kcal/mol, ΔE -0.4 ± 0.6 kcal/mol

CC(C)C#C[CH:1]([CH3:2])[Cl:3] → CC(C)C#C[CH:1]=[CH2:2].[ClH:3] (loss of hydrogen chloride): broken C1–Cl3, C2–H4; formed Cl3–H4; barrier 53.5 ± 0.6 kcal/mol, ΔE 16.3 ± 0.6 kcal/mol

CO[CH:4](P)C#[CH:3].C[C:2](C(=O)Br)=[CH2:1] → CO[C:4](P)=C=[CH:3][CH2:1][CH:2](C)C(=O)Br (addition): broken C4–H5; formed C1–C3, C2–H5; barrier 24.6 ± 0.8 kcal/mol, ΔE -31.6 ± 0.8 kcal/mol

C=C(C)[C:1](Br)=[O:2].CO[CH:4](P)C#[CH:3] → C=C(C)[C:1](Br)([OH:2])[CH:3]=C=[C:4](P)OC (addition): broken C4–H5; formed C1–C3, O2–H5; barrier 31.5 ± 0.8 kcal/mol, ΔE -14.8 ± 0.9 kcal/mol

C#CC(OC)[PH2:3].CC(C(Br)=[O:2])=[CH2:1] → C#CC(OC)[PH:3][CH2:1]/C(C)=C(/Br)[OH:2] (addition): broken P3–H4; formed C1–P3, O2–H4; barrier 43.9 ± 0.8 kcal/mol, ΔE -10.3 ± 0.8 kcal/mol

C#C[CH:3](P)OC.CC(C(Br)=[O:2])=[CH2:1] → C#C[C:3](P)(OC)[CH2:1]/C(C)=C(/Br)[OH:2] (addition): broken C3–H4; formed C1–C3, O2–H4; barrier 55.8 ± 0.8 kcal/mol, ΔE -6.7 ± 0.8 kcal/mol

C=C1[C@H]([C@H:1]([NH2:2])[Cl:3])N1C → C=C1C([CH:1]=[NH:2])N1C.[ClH:3] (loss of hydrogen chloride): broken C1–Cl3, N2–H4; formed Cl3–H4; barrier 26.5 ± 0.6 kcal/mol, ΔE 16.7 ± 0.6 kcal/mol

CN1C(=[CH2:1])[C@@H]1[C@@H](Cl)[NH2:2] → CN1[C-]2[C@@H]1[C@@H](Cl)[NH2+:2][CH2:1]2 (ring closure (ring of 5)): formed C1–N2; barrier 48.4 ± 0.6 kcal/mol, ΔE 47.6 ± 0.6 kcal/mol

C=C1[C@H:1]([C@H:2](N)Cl)[N:3]1C → C=C(/[CH:1]=[C:2](/N)Cl)[NH:3]C (rearrangement): broken C1–N3, C2–H4; formed N3–H4; barrier 67.8 ± 0.6 kcal/mol, ΔE -22.3 ± 0.6 kcal/mol